Loss of hydrogen bromide, calculated barrier and reaction energy (gas phase, no zero-point energy; products apart; closed-shell steps only)

(barrier, reaction energy; kcal/mol)
C[C@@H](N)[C@]1(Br)CCS1 | Br.C/C(N)=C1\CCS1 | 32.6 ± 0.6 | 16.4 ± 0.6
C#C[C@@H](O)[C@@](C)(S)Br | Br.C#CC(O)C(C)=S | 33.8 ± 0.6 | 16.4 ± 0.6
CN1OC[C@@](S)(Br)[C@@]1(C)N | Br.CN1OCC(=S)C1(C)N | 34.0 ± 0.7 | 10.6 ± 0.7
ON1CCC1Br | Br.ON1C=CC1 | 38.8 ± 0.4 | 29.4 ± 0.4
FC1=NOCC1Br | Br.Fc1ccon1 | 45.7 ± 2.1 | -3.0 ± 0.5
NOCC(F)C(=O)Br | Br.NOCC(F)=C=O | 50.1 ± 0.7 | 41.1 ± 0.6
COCC(C)(Br)CCBr | Br.CO/C=C(/C)CCBr | 51.3 ± 0.6 | 18.2 ± 0.7
CC[C@@H](O)[C@@H](C)Br | Br.C=CC(O)CC | 51.4 ± 0.5 | 24.7 ± 0.5
COCC(C)(Br)CCBr | Br.C=CC(C)(Br)COC | 57.6 ± 0.7 | 20.9 ± 0.7
C/C(Cl)=C1\[C@@H](ON)[C@@]1(C)Br | Br.C=C1/C(=C(/C)Cl)C1ON | 58.0 ± 2.1 | 29.1 ± 0.7
C[C@@H](N)[C@H]1CC[C@@H]1Br | Br.C[C@@H](N)[C@@H]1C=CC1 | 58.4 ± 0.6 | 27.7 ± 0.6
CC(C)(Br)C1CO1 | Br.CC(C)=C1CO1 | 59.1 ± 0.5 | 29.0 ± 0.5